Computed reactions and their energies (electronic energies, gas phase; relative to separate molecules; ±0.8 kcal/mol)

# C/C=N/N=C\Cl.CC1(C=N)CS1
- C[C@@H](/N=C/[C@@]1(C)CS1)N/N=C\Cl: ΔE -18.4 kcal/mol